Easiest reactions found, calculated (gas phase, no zero-point energy; relative to separate molecules; from a machine-learned potential, ±0.9 kcal/mol)

CN[C@@H]1O[C@@H]1O.O=C1N2CC12S

| product | barrier (kcal/mol) | reaction energy (kcal/mol) | kind |
|---|---|---|---|
| CN([C@@H]1O[C@@H]1O)[C@]1(O)N2C[C@@]21S | 23 | -8 | addition |